Computed activation energies (gas phase, electronic energies; relative to separate molecules; closed-shell steps only)

{"reactant": "CC1(CC(C)(O)OCF)NN1", "reactions_kj_mol": [{"product": "CC(=O)CC1(C)NN1.OCF", "barrier": 204, "error": 3}, {"product": "C/C(=C/C(C)(O)OCF)NN", "barrier": 289, "error": 3}, {"product": "C=C(CC1(C)NN1)OCF.O", "barrier": 301, "error": 3, "type": "loss of water"}, {"product": "CC(=O)OCF.CC1(C)NN1", "barrier": 359, "error": 3}]}


{"reactant": "C=CC[C@](C)(N)[C@H](C)N", "reactions_kj_mol": [{"product": "C=CC.CC(=N)C(C)N", "barrier": 214, "error": 3, "type": "loss of propene"}, {"product": "C=C(N)C(C)N.C=CC", "barrier": 240, "error": 3, "type": "loss of propene"}, {"product": "C=C/C=C(\\C)C(C)N.N", "barrier": 265, "error": 3, "type": "loss of ammonia"}, {"product": "C=CCC(C)([NH3+])[C-](C)N", "barrier": 323, "error": 3, "type": "[1,3] hydrogen shift"}, {"product": "C.C=CCC(=N)C(C)N", "barrier": 362, "error": 9, "type": "loss of methane"}, {"product": "C.C=CCC(C)(N)C=N", "barrier": 367, "error": 9, "type": "loss of methane"}, {"product": "C[C@H]1C[C@H](N)[C@@](C)(N)C1", "barrier": 412, "error": 3}, {"product": "C=CCC(C)N.CC=N", "barrier": 420, "error": 3}]}


{"reactant": "C=C=C=C1OC(C)=CN1N", "reactions_kj_mol": [{"product": "CC#C[C-]1OC(C)=C[N+]1=N", "barrier": 147, "error": 3, "type": "[1,6] hydrogen shift"}, {"product": "C=C=C[C@]12OC(=C)[C@H]1N2N", "barrier": 373, "error": 3}]}


{"reactant": "CCC(/C=C\\OC)OC", "reactions_kj_mol": [{"product": "C=O.CC/C=C/COC", "barrier": 220, "error": 2, "type": "loss of formaldehyde"}, {"product": "CCC=C=COC.CO", "barrier": 317, "error": 2, "type": "loss of methanol"}]}


{"reactant": "BrC12CN1CO2.OC12N=S1O2", "reactions_kj_mol": [{"product": "BrC12CN1CO2.O=C=NSO", "barrier": 55, "error": 3}]}


{"reactant": "C=C(S)N(C)O", "reactions_kj_mol": [{"product": "C=C([S-])[NH+](C)O", "barrier": 117, "error": 2, "type": "[1,3] hydrogen shift"}, {"product": "CC(=S)N(C)O", "barrier": 176, "error": 2, "type": "[1,3] hydrogen shift"}, {"product": "C=NC(=C)S.O", "barrier": 242, "error": 2, "type": "loss of water"}, {"product": "CN1OC1(C)S", "barrier": 264, "error": 2}]}


{"reactant": "CC(C)(C)[C@H]1C=CC2=CC=C[C@@H]21", "reactions_kj_mol": [{"product": "CC(C)(C)[C@H]1C=C[C@@H]2C=CC=C21", "barrier": 119, "error": 2, "type": "[1,5] hydrogen shift"}, {"product": "CC(C)(C)C1=CC=C2CC=CC21", "barrier": 296, "error": 2, "type": "[1,5] hydrogen shift"}]}


{"reactant": "BC(C)N=C", "reactions_kj_mol": [{"product": "BC/N=C/C", "barrier": 18, "error": 1, "type": "[1,3] shift of a group"}, {"product": "CC1BN1C", "barrier": 47, "error": 1}, {"product": "C=[N+]=C[BH2-]C", "barrier": 103, "error": 1, "type": "[1,2] shift of a group"}, {"product": "CC1[BH-]2C[NH+]21", "barrier": 184, "error": 2}]}